Loss of formaldehyde, calculated barrier and reaction energy (gas phase, no zero-point energy; products apart; closed-shell steps only; machine-learned potential)

(barrier, reaction energy; kJ/mol)
CNC(C)(CO)OC → C=O.CNC(C)OC: 425 ± 2, 95 ± 2
COC(=O)C#CF → C=O.O=C=C=CF: 206 ± 2, 46 ± 2
C/C=C(\[SiH3])C(CN)OC → C=O.CC/C([SiH3])=C\CN: 201 ± 3, 54 ± 3
COC(Cl)N=O → C=O.O/N=C\Cl: 186 ± 9, -18 ± 2
C=C=NOCN(C)CO → C=C=NOCNC.C=O: 180 ± 3, 74 ± 3
COC(=O)C(C)(N)OC → C=O.CO/C(O)=C(\C)N: 270 ± 3, 158 ± 3
BC(=C)NCO → BC(C)=N.C=O: 166 ± 2, 92 ± 2
C/C(CO)=C(\Cl)Br → C/C=C(\Cl)Br.C=O: 379 ± 2, 82 ± 2
C#COC(=C)CCO → C#COC(=C)C.C=O: 187 ± 1, 78 ± 1
BC(=C)NCO → BC(=C)N.C=O: 200 ± 2, 75 ± 2